Calculated reaction path (gas phase, no zero-point energy; machine-learned potential, ±3 kJ/mol)

O=C=C(C#CF)CSCCl → C=C(C#CF)C=O.S=CCl

14
reactant, positions in Å
O -1.32 2.00 1.81
C -1.19 1.13 1.05
C -1.03 0.12 0.21
C -1.57 0.23 -1.11
C -1.98 0.27 -2.23
F -2.44 0.32 -3.43
C -0.27 -1.10 0.66
S 1.25 -1.40 -0.27
C 2.06 0.17 -0.00
Cl 2.42 0.52 1.72
H -0.02 -1.01 1.72
H -0.87 -1.99 0.52
H 1.44 0.99 -0.36
H 3.00 0.15 -0.54

14
transition state, 201 kJ/mol above the reactant
O -0.71 2.45 0.58
C -0.32 1.34 0.35
C -0.91 0.06 0.04
C -1.79 -0.03 -1.06
C -2.55 -0.09 -1.99
F -3.38 -0.16 -2.96
C -0.21 -1.11 0.54
S 1.49 -1.14 -0.37
C 2.19 0.16 0.42
Cl 2.55 0.10 2.13
H 0.06 -1.08 1.59
H -0.69 -2.04 0.28
H 0.87 1.13 0.33
H 2.86 0.80 -0.13

14
product, 69 kJ/mol relative to the reactant
O -0.62 2.37 -0.05
C -0.45 1.34 0.56
C -1.09 0.05 0.22
C -2.00 0.01 -0.87
C -2.75 0.04 -1.81
F -3.56 0.06 -2.80
C -0.75 -1.03 0.95
S 2.29 -1.41 -0.95
C 2.95 -0.15 -0.22
Cl 3.02 0.07 1.50
H -0.03 -0.93 1.76
H -1.15 -2.01 0.74
H 0.22 1.30 1.44
H 3.40 0.69 -0.72

Changing bonds at start, saddle and product (Å; atoms numbered as listed): C7-S8 1.81, 1.93, 3.60; C9-H13 1.09, 1.64, 3.51; C2-H13 2.98, 1.21, 1.10


NCC1=CC([O-])(O)C=CC1=O → NCC1=CC(=O)C(O)C=C1[O-] ([1,2] shift of a group)

19
reactant, positions in Å
O -1.80 0.65 1.55
C -0.71 0.30 1.09
C 0.39 -0.09 1.97
C 1.59 -0.44 1.47
C 1.90 -0.55 0.00
O 2.32 -1.75 -0.32
C 0.72 -0.13 -0.84
C -0.49 0.24 -0.37
C -1.64 0.62 -1.26
N -2.79 -0.27 -1.08
H 0.17 -0.08 3.03
H 2.41 -0.74 2.11
H 0.90 -0.19 -1.91
H -1.31 0.55 -2.29
H -1.89 1.67 -1.06
H -3.57 0.08 -1.63
H -3.08 -0.18 -0.11
O 2.95 0.47 -0.26
H 3.62 -0.12 -0.61

19
transition state, 53 kJ/mol above the reactant
O -1.77 0.66 1.45
C -0.67 0.24 1.02
C 0.42 -0.12 1.87
C 1.61 -0.55 1.33
C 1.75 -0.88 -0.09
O 2.58 -1.69 -0.53
C 0.66 -0.38 -0.96
C -0.48 0.11 -0.46
C -1.61 0.58 -1.33
N -2.82 -0.21 -1.11
H 0.31 0.05 2.93
H 2.41 -0.91 1.97
H 0.81 -0.50 -2.02
H -1.30 0.49 -2.37
H -1.77 1.65 -1.11
H -3.58 0.20 -1.64
H -3.06 -0.11 -0.13
O 2.69 0.93 0.44
H 3.52 0.48 0.25

19
product, -20 kJ/mol relative to the reactant
O -1.71 1.12 1.19
C -0.60 0.58 0.86
C 0.50 0.37 1.66
C 1.68 -0.40 1.20
C 1.87 -0.46 -0.30
O 3.00 -0.59 -0.77
C 0.66 -0.38 -1.10
C -0.47 0.13 -0.57
C -1.68 0.35 -1.43
N -2.83 -0.38 -0.89
H 0.44 0.61 2.71
H 1.53 -1.47 1.45
H 0.74 -0.62 -2.16
H -1.47 0.00 -2.45
H -1.85 1.43 -1.46
H -3.66 -0.11 -1.40
H -2.92 -0.02 0.06
O 2.90 0.01 1.80
H 3.56 -0.14 1.12

Changing bonds at start, saddle and product (Å; atoms numbered as listed): C5-O18 1.49, 2.11, 2.40; C4-O18 2.38, 2.04, 1.42